Computed reactions, easiest found (electronic energies, gas phase; products apart; closed-shell steps only)

{
 "reactant": "CC(=O)OC(F)(CF)CCl",
 "reactions_kj_mol": [
  {
   "product": "CC(=O)F.O=C(CF)CCl",
   "reaction_energy": 55,
   "barrier": 209,
   "error": 3
  },
  {
   "product": "CC(=O)O.FC/C(F)=C/Cl",
   "reaction_energy": 85,
   "barrier": 225,
   "error": 3,
   "type": "loss of acetic acid"
  },
  {
   "product": "CC(=O)O.FC/C(F)=C\\Cl",
   "reaction_energy": 90,
   "barrier": 235,
   "error": 3,
   "type": "loss of acetic acid"
  },
  {
   "product": "CC(=O)O.F/C=C(/F)CCl",
   "reaction_energy": 92,
   "barrier": 238,
   "error": 3,
   "type": "loss of acetic acid"
  },
  {
   "product": "CC(=O)O/C(=C/F)CCl.F",
   "reaction_energy": 81,
   "barrier": 289,
   "error": 3,
   "type": "loss of hydrogen fluoride"
  },
  {
   "product": "CC(=O)O/C(=C\\Cl)CF.F",
   "reaction_energy": 78,
   "barrier": 296,
   "error": 3,
   "type": "loss of hydrogen fluoride"
  },
  {
   "product": "C=C(O)OC(F)(CF)CCl",
   "reaction_energy": 104,
   "barrier": 317,
   "error": 3,
   "type": "[1,3] hydrogen shift"
  }
 ]
}
{
 "reactant": "CC[C@H](F)[C@H](CCl)OC",
 "reactions_kj_mol": [
  {
   "product": "C/C=C/C(CCl)OC.F",
   "reaction_energy": 53,
   "barrier": 254,
   "error": 3,
   "type": "loss of hydrogen fluoride"
  },
  {
   "product": "CC/C=C(\\CCl)OC.F",
   "reaction_energy": 45,
   "barrier": 272,
   "error": 3,
   "type": "loss of hydrogen fluoride"
  },
  {
   "product": "CCC(F)/C=C/Cl.CO",
   "reaction_energy": 74,
   "barrier": 292,
   "error": 3,
   "type": "loss of methanol"
  },
  {
   "product": "CC/C(F)=C\\CCl.CO",
   "reaction_energy": 67,
   "barrier": 318,
   "error": 3,
   "type": "loss of methanol"
  },
  {
   "product": "C=O.CCC(F)CCCl",
   "reaction_energy": 33,
   "barrier": 364,
   "error": 9,
   "type": "loss of formaldehyde"
  },
  {
   "product": "C.CCC(F)C(=O)CCl",
   "reaction_energy": -5,
   "barrier": 371,
   "error": 9,
   "type": "loss of methane"
  },
  {
   "product": "C.C/C=C\\F.O=CCCl",
   "reaction_energy": 116,
   "barrier": 386,
   "error": 3
  }
 ]
}
{
 "reactant": "C=C(CCO)[C@H](C)[C@@H](C)N",
 "reactions_kj_mol": [
  {
   "product": "C=C(C)[C@H](C)[C@@H](C)N.C=O",
   "reaction_energy": 80,
   "barrier": 189,
   "error": 3,
   "type": "loss of formaldehyde"
  },
  {
   "product": "C[C@@H](N)[C@@H](C)[C@@]1(C)CCO1",
   "reaction_energy": 28,
   "barrier": 278,
   "error": 3
  },
  {
   "product": "C=C(CCO)/C(C)=C/C.N",
   "reaction_energy": 51,
   "barrier": 308,
   "error": 3,
   "type": "loss of ammonia"
  },
  {
   "product": "C.C=C(CCO)C(C)C=N",
   "reaction_energy": 75,
   "barrier": 373,
   "error": 9,
   "type": "loss of methane"
  },
  {
   "product": "C=C(CC)CCO.CC=N",
   "reaction_energy": 83,
   "barrier": 425,
   "error": 3
  }
 ]
}
{
 "reactant": "CC1=CCC(Br)CO1",
 "reactions_kj_mol": [
  {
   "product": "CC1=CCC(CBr)O1",
   "reaction_energy": 9,
   "barrier": 237,
   "error": 3
  },
  {
   "product": "Br.CC1=CCC=CO1",
   "reaction_energy": 77,
   "barrier": 244,
   "error": 2,
   "type": "loss of hydrogen bromide"
  },
  {
   "product": "C=CBr.C=CC(C)=O",
   "reaction_energy": 129,
   "barrier": 246,
   "error": 2,
   "type": "retro-[4+2] cycloaddition"
  },
  {
   "product": "CC(=O)[C@@H]1C[C@H](Br)C1",
   "reaction_energy": 26,
   "barrier": 267,
   "error": 9,
   "type": "[1,3] shift of a group"
  },
  {
   "product": "C=C(Br)CCC(C)=O",
   "reaction_energy": 13,
   "barrier": 322,
   "error": 2
  },
  {
   "product": "C=C(Br)C/C=C(/C)O",
   "reaction_energy": 56,
   "barrier": 355,
   "error": 2
  }
 ]
}
{
 "reactant": "N=C1ONOC(Cl)C1=S",
 "reactions_kj_mol": [
  {
   "product": "N=C(ON=O)/C(S)=C\\Cl",
   "reaction_energy": -41,
   "barrier": 145,
   "error": 3
  },
  {
   "product": "N=C=C([S-])C(Cl)O[NH+]=O",
   "reaction_energy": 173,
   "barrier": 179,
   "error": 9,
   "type": "ring opening"
  },
  {
   "product": "ClC1ONOC23N[S+]2[C-]13",
   "reaction_energy": 108,
   "barrier": 226,
   "error": 9
  }
 ]
}
{
 "reactant": "C=C(C)C(CN)/C(C)=N/CC",
 "reactions_kj_mol": [
  {
   "product": "C.C=NC(=C)C(CN)C(=C)C",
   "reaction_energy": 106,
   "barrier": 339,
   "error": 3,
   "type": "loss of methane"
  },
  {
   "product": "C=C(C)C/C(C)=N/CC.C=N",
   "reaction_energy": 96,
   "barrier": 432,
   "error": 3
  }
 ]
}
{
 "reactant": "CC(=S)C1(C(N)=O)[C@H](C)[C@H]1C",
 "reactions_kj_mol": [
  {
   "product": "CC1=C(C(N)=O)[C@H](C)[C@@H](C)S1",
   "reaction_energy": -100,
   "barrier": 155,
   "error": 3,
   "type": "[1,3] shift of a group"
  },
  {
   "product": "C=CC(C)/C(C(C)=S)=C(/N)O",
   "reaction_energy": 61,
   "barrier": 189,
   "error": 3
  },
  {
   "product": "CC[C@@H](C)[C@@]1(C(C)=S)OC1=N",
   "reaction_energy": 136,
   "barrier": 302,
   "error": 3
  }
 ]
}
{
 "reactant": "OC=C=NN=C=NC1=NC1",
 "reactions_kj_mol": [
  {
   "product": "N#CC(O)N=C=NC1=NC1",
   "reaction_energy": -222,
   "barrier": 47,
   "error": 9,
   "type": "[1,3] shift of a group"
  }
 ]
}